Calculated start, saddle point and product (electronic energies, gas phase; ±0.5 kcal/mol)

CC[C@@]1(O)C[C@@H](C)O1 → CCC(=O)CC(C)O

Reactant (Å):
C -2.2 -0.6 -1.3
C -1.2 0.5 -0.9
C 0.2 -0.0 -0.8
O 0.6 -0.4 -2.1
C 1.2 0.9 -0.1
C 1.3 -0.3 0.9
C 0.8 0.0 2.3
O 0.4 -1.1 0.2
H -2.1 -1.5 -0.6
H -3.2 -0.3 -1.3
H -1.9 -1.0 -2.3
H -1.5 0.9 0.1
H -1.2 1.3 -1.6
H 1.4 -0.9 -2.0
H 2.1 1.1 -0.7
H 0.8 1.8 0.3
H 2.3 -0.7 1.0
H 1.5 0.7 2.9
H 0.7 -0.9 2.9
H -0.1 0.5 2.3

Transition state (Å), 38 kcal/mol above it:
C -2.2 -0.1 -1.5
C -1.5 0.7 -0.4
C -0.0 0.7 -0.6
O 0.5 0.9 -1.8
C 0.9 1.0 0.6
C 1.6 -0.3 0.6
C 1.4 -1.2 1.8
O 0.7 -0.9 -0.5
H -3.3 -0.1 -1.3
H -1.9 -1.1 -1.5
H -2.0 0.3 -2.4
H -1.8 1.7 -0.3
H -1.7 0.2 0.6
H 0.9 -0.2 -1.5
H 1.5 1.9 0.4
H 0.4 1.2 1.6
H 2.6 -0.3 0.2
H 2.0 -0.8 2.6
H 1.7 -2.2 1.6
H 0.4 -1.2 2.1

Product (Å), at -15 kcal/mol:
C -2.1 1.3 -2.1
C -1.7 1.0 -0.7
C -0.4 0.2 -0.6
O 0.1 -0.2 -1.6
C 0.2 0.0 0.7
C 1.5 -0.8 0.7
C 2.1 -1.0 2.1
O 1.2 -2.1 0.2
H -3.1 1.9 -2.1
H -2.3 0.4 -2.6
H -1.4 1.8 -2.7
H -1.5 2.0 -0.1
H -2.4 0.5 -0.1
H 1.0 -2.0 -0.7
H 0.4 1.0 1.2
H -0.5 -0.4 1.4
H 2.2 -0.3 0.1
H 2.3 -0.0 2.6
H 3.0 -1.6 2.1
H 1.3 -1.5 2.8

Changing bonds at start, saddle and product (Å; atoms numbered as listed): C3–O8 1.44, 1.73, 2.95; O4–H14 0.96, 1.26, 2.14; O8–H14 2.39, 1.22, 0.96


COC(=C=N)CO → C=O.COC#CN (loss of formaldehyde)

Reactant (Å):
C -1.3 1.8 -0.1
O -0.8 0.7 -0.9
C 0.0 -0.2 -0.2
C 0.5 -0.0 1.0
N 0.7 -0.0 2.2
C 0.5 -1.3 -1.1
O 1.3 -2.2 -0.4
H -1.9 2.4 -0.7
H -0.4 2.3 0.3
H -1.9 1.4 0.8
H 1.6 0.5 2.4
H 1.1 -0.9 -1.9
H -0.4 -1.8 -1.5
H 0.8 -2.6 0.3

Transition state (Å), 45 kcal/mol above it:
C -1.8 1.4 -0.2
O -0.8 0.9 -1.0
C 0.2 0.3 -0.3
C 0.8 0.4 0.8
N 1.3 -0.4 1.7
C 0.7 -1.3 -1.0
O 1.1 -2.1 -0.1
H -2.5 1.9 -0.9
H -1.4 2.1 0.5
H -2.3 0.6 0.3
H 2.3 -0.2 2.0
H 1.4 -1.0 -1.7
H -0.3 -1.5 -1.3
H 1.2 -1.4 1.3

Product (Å), at 30 kcal/mol:
C -1.9 1.9 -0.3
O -0.8 1.3 -0.9
C 0.0 0.7 -0.0
C 0.7 0.2 0.8
N 1.5 -0.5 1.7
C 0.7 -2.1 -1.1
O 1.2 -2.8 -0.2
H -2.5 2.3 -1.1
H -1.7 2.6 0.5
H -2.5 1.1 0.2
H 2.4 -0.0 1.9
H 1.4 -1.5 -1.7
H -0.3 -2.0 -1.3
H 1.6 -1.4 1.5

Changing bonds at start, saddle and product (Å; atoms numbered as listed): C3–C6 1.50, 1.87, 3.11; O7–H14 0.96, 1.52, 2.22; N5–H14 3.20, 1.09, 1.01